[1,3] hydrogen shift, calculated reaction energy (gas phase, no zero-point energy; closed-shell steps only; machine-learned potential, ±3 kJ/mol)

reaction energy in kJ/mol
COC1C(O)=CSN1C → COC1C(=O)CSN1C: -28
C=C(O)[SiH2]OC(Cl)NC → CNC(Cl)O[SiH2]C(C)=O: -32
C=C(S)NN → C=C([S-])[NH2+]N: 66
CCCC(=N)C(O)CSS → CC/C=C(/N)C(O)CSS: 8
CC(=O)N/C=C/CBr → CC(=O)/N=C/CCBr: 33
C#CSC1=C(S)N[SiH2]O1 → C#CSC1O[SiH2]NC1=S: -76